Computed barriers and reaction energies (gas phase, electronic energies; reactants and products apart; closed-shell steps only)

reactant: O=CCC1[CH:3]=[CH:4]1.OC([PH2:1])=[C:2]=CS
product: O=CC[C@@H]1[C@H:3](/[C:2](=C/S)C(O)=[PH:1])[CH2:4]1
bonds: broken P1–H5; formed C2–C3, H5–C4
barrier: 66 ± 4 kJ/mol
reaction energy: -297 ± 4 kJ/mol

reactant: C/[CH:3]=[N:4]/CC=N.NC([NH2:1])=[C:2](N)N
product: C[CH:3]([C:2](N)(N)C(N)=[NH:1])[NH:4]CC=N
bonds: broken N1–H5; formed C2–C3, H5–N4
barrier: 74 ± 4 kJ/mol
reaction energy: -122 ± 4 kJ/mol

reactant: C/C(=C/[SH:1])N=[C:2]1CC(ON)C1
product: C/C(C=[S:1])=N/[C@H:2]1C[C@H](ON)C1
bonds: broken S1–H3; formed C2–H3
barrier: 122 ± 3 kJ/mol
reaction energy: +25 ± 3 kJ/mol

reactant: C/C(=C/[SH:1])N=[C:2]1CC(ON)C1
product: C/C(C=[S:1])=N/[C@H:2]1C[C@@H](ON)C1
bonds: broken S1–H3; formed C2–H3
barrier: 126 ± 3 kJ/mol
reaction energy: +21 ± 3 kJ/mol

reactant: C/C(N=C1CC(ON)[CH2:2]1)=[CH:1]/S
product: C/C(=N\C1=[CH:2]C(ON)C1)[CH2:1]S
bonds: broken C2–H3; formed C1–H3
barrier: 269 ± 3 kJ/mol
reaction energy: +22 ± 3 kJ/mol

reactant: NOC1C[C:4](=[N:3]/C(=C\[SH:2])[CH3:1])C1
product: NO[C@H]1C[C@@H:4]([NH:3]C(C=[S:2])=[CH2:1])C1
bonds: broken C1–H5, S2–H6; formed N3–H6, C4–H5
barrier: 287 ± 9 kJ/mol
reaction energy: +3 ± 3 kJ/mol

reactant: C/C(N=[C:2]1CC(ON)[CH2:3]1)=[CH:1]/S
product: CC1=N[C:2]C[C@@H](ON)[CH2:3][C@H:1]1S
bonds: broken C2–C3; formed C1–C3
barrier: 353 ± 3 kJ/mol
reaction energy: +110 ± 3 kJ/mol

reactant: S=[N:1][N:2]1CC[S:3]1
product: [S-][N+:1]1=[N:2]CC[S:3]1
bonds: broken N2–S3; formed N1–S3
barrier: 198 ± 9 kJ/mol
reaction energy: -62 ± 2 kJ/mol

reactant: N(=[S:1])[N:2]1[CH2:3][CH2:4][S:5]1
product: N1=[N:2][CH2:3][S:1]1.[CH2:4]=[S:5]
bonds: broken N2–S5, C3–C4; formed S1–C3
barrier: 218 ± 2 kJ/mol
reaction energy: +72 ± 2 kJ/mol

reactant: FC(/N=C(/Cl)[CH3:1])=[O:2]
product: F/C(=N/C(Cl)=[CH2:1])[OH:2]
bonds: broken C1–H3; formed O2–H3
barrier: 154 ± 2 kJ/mol
reaction energy: +68 ± 2 kJ/mol

reactant: O=[C:2](/N=C(/Cl)[CH3:1])[F:3]
product: O=[C:2]=NC(Cl)=[CH2:1].[FH:3]
bonds: broken C1–H4, C2–F3; formed F3–H4
barrier: 203 ± 2 kJ/mol
reaction energy: +61 ± 2 kJ/mol

reactant: Cl[CH:3]1OC12CC2.N=C1C(=[CH2:1])C1=[S:2]
product: N=C1C([CH2:1][C:3]2(Cl)OC23CC3)=C1[SH:2]
bonds: broken C3–H4; formed C1–C3, S2–H4
barrier: 158 ± 4 kJ/mol
reaction energy: -159 ± 4 kJ/mol

reactant: Cl[CH:3]1OC12CC2.S=C1C(=[CH2:1])C1=[NH:2]
product: S=C1C([CH2:1][C:3]2(Cl)OC23CC3)=C1[NH2:2]
bonds: broken C3–H4; formed C1–C3, N2–H4
barrier: 163 ± 4 kJ/mol
reaction energy: -236 ± 4 kJ/mol

reactant: ClC1OC12C[CH2:3]2.S=C1C(=[CH2:1])C1=[NH:2]
product: S=C1C([CH3:1])=C1[NH:2][C@@H:3]1C[C@@]12O[C@@H]2Cl
bonds: broken C3–H4; formed C1–H4, N2–C3
barrier: 226 ± 4 kJ/mol
reaction energy: -194 ± 4 kJ/mol